Loss of bromide, calculated barrier and reaction energy (electronic energies, gas phase; products in contact; closed-shell steps only; from a machine-learned potential, ±0.7 kcal/mol)

(barrier, reaction energy; kcal/mol)
CC[C@](Br)(CC(C)=O)[C@@H](C)N>>CC[C@]1(CC(C)=O)[NH2+][C@@H]1C.[Br-]  32.9  +23.2
C[C@H]1[C@H](N)[C@]1(C)Br>>C/C=C(\C)C=[NH2+].[Br-]  25.1  -5.0
C[C@H]1[C@H](N)[C@]1(C)Br>>CC1=C(C)C1[NH3+].[Br-]  66.5  +20.9
C=C(C(C)Br)N(C)C(C)C>>C=CC(=C)[NH+](C)C(C)C.[Br-]  49.0  +11.7
C[C@]1(CN)CC[C@@H](Br)S1>>CC1(C[NH3+])CC=CS1.[Br-]  37.5  +4.0
CCC(CCC(=N)Br)NC>>CCC1CCC(=N)[NH+]1C.[Br-]  22.2  -2.7